N=Cc1ccc(Cl)cc1 with 6 partners: lowest calculated barriers found (gas phase, no zero-point energy; relative to separate molecules; machine-learned potential, ±4 kJ/mol)

- vinyl alcohol → NC(CC=O)c1ccc(Cl)cc1 (barrier 71 kJ/mol, reaction energy -102 kJ/mol)
- diazomethane → N=CC1=CC=C(Cl)[C@@H]2CN=N[C@H]12 (barrier 97 kJ/mol, reaction energy -31 kJ/mol)
- N,N-dimethylvinylamine → CN(C)[C@@H]1C[C@@H]2C=C(Cl)C=CC2=CN1 (barrier 136 kJ/mol, reaction energy -27 kJ/mol)
- methyl azide → CN1N=N[C@@]2(C=N)C=CC(Cl)=C[C@@H]12 (barrier 140 kJ/mol, reaction energy 32 kJ/mol)
- methyl vinyl ether → CO[C@@H]1C[C@H]2C=C(Cl)[C@@H]1C=C2C=N (barrier 153 kJ/mol, reaction energy 2 kJ/mol)
- pyrrole → ClC1=C[C@@H]2C(=CN[C@H]3NC=C[C@H]32)C=C1 (barrier 184 kJ/mol, reaction energy 57 kJ/mol)